Computed activation energies (electronic energies, gas phase; closed-shell steps only; from a machine-learned potential)

# C=CC(N)(N)C(=C)NC
  C=CC(N)(N)/C(C)=N\C   barrier 274 ± 3 kJ/mol  ([1,3] hydrogen shift)
  C/N=C1\CCCC1(N)N   barrier 275 ± 9 kJ/mol
  C=C1N(C)CCC1(N)N   barrier 296 ± 9 kJ/mol
  C=C1NCC(C)C1(N)N   barrier 397 ± 3 kJ/mol
  C=C1NCCCC1(N)N   barrier 437 ± 3 kJ/mol

* * *

# C[C@@]1(CF)N=C[C@H]1CN
  C/C(CF)=N\C=C\CN   barrier 156 ± 3 kJ/mol  (ring opening)
  C/C(CF)=N/C=C\CN   barrier 159 ± 3 kJ/mol  (ring opening)
  C=C(CF)C(C=N)CN   barrier 231 ± 9 kJ/mol
  C=N.CC1(CF)C=CN1   barrier 244 ± 3 kJ/mol